Computed activation energies (electronic energies, gas phase; relative to separate molecules; machine-learned potential, ±4 kJ/mol)

**C=P.O=C(O)Cc1ccccn1**
* CPOC(=O)Cc1ccccn1, barrier 60 kJ/mol
* CPO/C(O)=C\c1ccccn1, barrier 115 kJ/mol
* C=PC1C=CCC(CC(=O)O)=N1, barrier 184 kJ/mol
* C=P[C@H]1C=CC=N[C@@H]1CC(=O)O, barrier 211 kJ/mol
**C=P.CC(=O)c1ccccn1**
* CC(=O)[C@]12C=C[C@H](C=N1)PC2, barrier 58 kJ/mol
* CC(=O)C1=N[C@H]2C=C[C@@H]1PC2, barrier 60 kJ/mol
* CC(=O)C1=N[C@H]2C=C[C@@H]1CP2, barrier 61 kJ/mol
* CC(=O)[C@]12C=C[C@H](C=N1)CP2, barrier 63 kJ/mol
* CC1=C2N=CC=CC2CPO1, barrier 94 kJ/mol
* CC(=O)C1=CC2C=CN1PC2, barrier 113 kJ/mol
* C=C(OCP)c1ccccn1, barrier 143 kJ/mol
**C=P.Fc1ccc(-c2ccccn2)cc1**
* F[C@@]12C=C[C@@](c3ccccn3)(C=C1)CP2, barrier 84 kJ/mol
* Fc1ccc(C2=CC3C=CN2CP3)cc1, barrier 115 kJ/mol
**CSc1ccccn1.P**
* CSC1=CC=CC(P)N1, barrier 176 kJ/mol
* CSC1=NC(P)C=CC1, barrier 195 kJ/mol
* CSC1=NCC=CC1P, barrier 199 kJ/mol
* CSC1(P)C=CCC=N1, barrier 203 kJ/mol
* CS[C@H]1C=C[C@H](P)C=N1, barrier 222 kJ/mol
* CSC1=CCC=CN1P, barrier 265 kJ/mol
**Nc1ccccn1.c1ccncc1**
* NC1=N[C@H]2C=C[C@@H]1[C@H]1N=CC=C[C@H]12, barrier 185 kJ/mol
* NC1=N[C@H]2C=C[C@@H]1[C@@H]1C=CC=N[C@@H]12, barrier 191 kJ/mol
* NC1=C[C@H]2[C@H]3C=C[C@H](N=C3)[C@H]2C=N1, barrier 205 kJ/mol
* Nc1ccc(C2C=CCC=N2)cn1, barrier 246 kJ/mol
**COc1ccccn1.c1ccncc1**
* COC1=N[C@H]2C=C[C@@H]1[C@@H]1C=CC=N[C@@H]12, barrier 186 kJ/mol
* COC1=N[C@H]2C=C[C@@H]1[C@H]1C=NC=C[C@H]12, barrier 190 kJ/mol
* CO[C@]12C=C[C@H](C=N1)[C@H]1C=NC=C[C@H]12, barrier 212 kJ/mol
* COC1=NC(c2cccnc2)C=CC1, barrier 246 kJ/mol
* COC1=C[C@H]2C=CN1[C@@H]1N=CC=C[C@H]21, barrier 280 kJ/mol
**[SiH3]c1ccccn1.c1cc[nH]c1**
* C1=CC([SiH2]c2ccccn2)NC1, barrier 147 kJ/mol
* [SiH3]C1=N[C@H]2C=C[C@@H]1[C@@H]1C=CN[C@@H]12, barrier 165 kJ/mol
* [SiH3]C1=N[C@H]2C=C[C@@H]1[C@@H]1NC=C[C@@H]12, barrier 171 kJ/mol
* [SiH3][C@]12C=C[C@H](C=N1)[C@@H]1NC=C[C@@H]12, barrier 175 kJ/mol
* [SiH3]C1=C[C@H]2C=CN1[C@@H]1C=CN[C@H]21, barrier 205 kJ/mol
* [SiH3]C1=CC(c2cc[nH]c2)C=CN1, barrier 264 kJ/mol
* [SiH3]c1ncccc1C1C=CCN1, barrier 265 kJ/mol
* [SiH3][C@H]1C=C[C@H](n2cccc2)C=N1, barrier 272 kJ/mol
**c1cc[nH]c1.c1ccc(-c2ccco2)nc1**
* C1=C[C@H]2[C@@H](N1)[C@H]1C=C[C@]2(c2ccco2)N=C1, barrier 180 kJ/mol